Isomers, calculated energies in kcal/mol (gas phase, no zero-point energy; best shapes found; machine-learned potential, ±0.8 kcal/mol)

C/C=C/C1=CCC(OC)=NC1  0.0
C=C(C)C1=CCC(OC)=NC1  0.3
COC1=NCC(C2CC2)=CC1  11.3
CO[C@H]1C=C[C@]2(C3CC3)CN12  40.3
CO[C@H]1C=C[C@@]2(C3CC3)CN12  42.7